Addition, calculated (gas phase, electronic energies; relative to the pair in contact; ±0.7 kcal/mol)

(barrier, reaction energy; kcal/mol)
- C=[N+]([O-])[O-].O=C=NCc1ccncc1 → O=[N+]([O-])C/C([O-])=N\Cc1ccncc1: 8.0, -4.3
- C=C=CC(C)=O.C=[N+]([O-])[O-] → C=C(/C=C(/C)[O-])C[N+](=O)[O-]: 11.1, -31.9
- C=C=CC(C)=O.C=[N+]([O-])[O-] → C=C=CC(C)([O-])C[N+](=O)[O-]: 11.6, 6.6
- C=C=CC(C)=O.C=[N+]([O-])[O-] → C=C(/C=C(\C)[O-])O[N+](=C)[O-]: 12.0, -0.6
- C=[N+]([O-])[O-].O=C=NCc1ccncc1 → O=C=NCC1=CC=[N+]=CC1CN([O-])[O-]: 26.0, 22.9